[R]C(O)(Cc1ccncc1)OC (loss of methanol): calculated barriers against R (electronic energies, gas phase; products apart; lowest routes found; machine-learned potential, ±0.04 eV)

R = bromo: COC(O)(Br)Cc1ccncc1 → CO.O=C(Br)Cc1ccncc1

| R | barrier relative to R = H (eV) | reaction energy (eV) |
|---|---|---|
| methoxy | -0.40 | 0.01 |
| bromo | -0.22 | 0.39 |
| methyl | -0.18 | 0.55 |
| fluoromethyl | -0.03 | 0.58 |
| H | 0.00 | 0.72 |
| chloro | 0.05 | 0.43 |
(R = H: 2.10 eV)